Loss of hydrogen sulfide, calculated (gas phase, electronic energies; products apart; closed-shell steps only; machine-learned potential)

(barrier, reaction energy; eV)
SC/N=N\S → S.[N-]=NC=[SH+]: 1.17 ± 0.02, 0.59 ± 0.02
CCC1(S)C=NN(C)C1 → CCc1cnn(C)c1.S: 1.87 ± 0.03, -0.30 ± 0.03
C[C@H]1CC[C@H]1[C@@](C)(O)S → CC(=O)[C@@H]1CC[C@@H]1C.S: 1.90 ± 0.03, 0.25 ± 0.03
CC(C)(C)C/C=N/S → CC(C)(C)CC#N.S: 2.53 ± 0.09, -0.45 ± 0.02
CC[C@H](CNC)[C@H](N)S → CC/C(=C/N)CNC.S: 2.96 ± 0.03, 0.65 ± 0.03
COC(CCS)O[SiH3] → C=CC(OC)O[SiH3].S: 3.29 ± 0.02, 1.02 ± 0.02